Loss of acetic acid, calculated barrier and reaction energy (gas phase, no zero-point energy; products apart; closed-shell steps only; from a machine-learned potential)

barrier, reaction energy in kcal/mol
CC(=O)OC1CCON1>>C1=NOCC1.CC(=O)O  22.7 ± 0.6  3.6 ± 0.6
CCC(CC)C(C)(O)O>>CC(=O)O.CCCCC  80.1 ± 0.4  -3.5 ± 0.4
C=C(O)OC(C)CC>>C/C=C/C.CC(=O)O  38.4 ± 0.3  -10.0 ± 0.3
CCC(O)ON(C)C(C)(O)O>>CC(=O)O.CCC(O)ONC  60.6 ± 0.8  3.5 ± 0.8
C=C(O)OC(C)CC>>C=CCC.CC(=O)O  39.6 ± 0.3  -7.5 ± 0.3